Calculated relative energies of isomers, kJ/mol (gas phase, no zero-point energy; best shapes found; ±3 kJ/mol)

C=NC(F)(CC)NPCN  0
CCC(F)(/N=P/CN)NC  13
CCC1(F)N(C)N1PCN  143
CC/C(=N\PCN)N(C)F  185

C=C=C(/N=C/O)C(C)C#N  0
C#C/C(=N\CO)C(C)C#N  53
C=NC(=C=CO)C(C)C#N  62
CC1=C=NC=C/C1=N\CO  133

C[C@H]1CO[C@@](C)(CCO)C1  0
COC1(CCO)CCCC1  24
COC1(C)CCCOCC1  54
C=CCC(C)(CCO)OC  96

C=C1CN[C@H]2CC[C@@H]1C2  0
C[C@@]12CN[C@H]3CC[C@@H]1[C@H]32  27
C=C1CN=CCC1CC  27
C=C1CN=CCCC1C  44
C=CC1CC=C(C)CN1  48
C[C@]12CN[C@@H]3C[C@H]1C[C@@H]32  49
C[C@@]12CN1[C@H]1CC[C@@H]2C1  53